Calculated reaction energies (electronic energies, gas phase; products apart; machine-learned potential, ±0.6 kcal/mol)

# C=NC(C)C(=O)CO
- C=N[C@H](C)[C@@H](O)C=O: ΔE +2.6 kcal/mol
- C#N.C/C=C(/O)CO: ΔE +14.9 kcal/mol  (loss of hydrogen cyanide)
- CC1NCOCC1=O: ΔE -7.6 kcal/mol
- C#N.C/C=C(\O)CO: ΔE +12.6 kcal/mol  (loss of hydrogen cyanide)
- CC1=NCOC1CO: ΔE -7.6 kcal/mol
- C=[NH+]C(C)/C([O-])=C\O: ΔE +49.3 kcal/mol  ([1,4] hydrogen shift)
- C#[N+][CH-]C.O=CCO: ΔE +56.3 kcal/mol
- C=NC(C)C=O.C=O: ΔE +26.9 kcal/mol  (loss of formaldehyde)